[1,4] hydrogen shift, calculated (electronic energies, gas phase; closed-shell steps only)

(reaction energy; kcal/mol)
C=NC(=C)C(=C)Br → C#[N+][C-](C)C(=C)Br: 25.0 ± 0.5
[N-]=[N+]=CCCCCCl → N=N/C=C/CCCCl: 3.2 ± 0.6
[N-]=[N+]=CCCCCCl → N=N/C=C\CCCCl: 2.9 ± 0.6
CC(C)CCCCC=[N+]=[N-] → CC(C)CCC/C=C\N=N: 2.7 ± 0.7
C[C+]1CCC(CN)C1 → C[C@H]1CC[C@H](C=[NH2+])C1: -26.2 ± 0.6
ONC(=S)C(=S)Cl → O/N=C(\[S-])C(=[SH+])Cl: 24.4 ± 2.1
C=N/C(C#N)=N/N → [CH]/N=C(/C#N)NN: 41.6 ± 0.5
C=N/C(=N\C)C(=O)F → C=N/C([NH+]=C)=C(/[O-])F: 10.7 ± 0.6
C[C+]1CCC(C=O)C1 → C[C@H]1CC[C@H](C#[O+])C1: -15.5 ± 0.3
CN/C(Cl)=C(/C)C[SiH3] → C=[NH+][C-](Cl)C(C)C[SiH3]: 30.8 ± 0.6